Easiest reactions found, calculated (electronic energies, gas phase; reactants and products apart; closed-shell steps only)

Reactions of CS/C(=C/S)NO

| product | barrier (kcal/mol) | reaction energy (kcal/mol) |
|---|---|---|
| CSC(=N)C=S.O | 24.8 ± 0.5 | -30.8 ± 0.5 |
| CSC(=N)C(O)S | 42.0 ± 2.1 | -43.5 ± 0.5 |
| CS/C(C=S)=N\O.[H][H] | 52.1 ± 0.5 | 25.1 ± 0.5 |
| CSC1(CS)NO1 | 59.0 ± 0.5 | 2.1 ± 0.5 |

Reactions of CC(=O)NN(C)C.COO

| product | barrier (kcal/mol) | reaction energy (kcal/mol) |
|---|---|---|
| CC(=O)[NH+]([O-])N(C)C.CO | 46.8 ± 0.7 | 0.3 ± 0.7 |